Isomers by computed energy, kcal/mol (gas phase, electronic energies; best shapes found; machine-learned potential, ±0.6 kcal/mol)

isomer,energy
C[C@]1(F)OC[C@H](F)O1,0
C[C@H](F)O[C@@H](F)C=O,18
F[C@H]1COC[C@H](F)O1,19
FC[C@H]1OC[C@H](F)O1,19
FC[C@@H]1OC[C@H](F)O1,19
O=CCOCC(F)F,27
C=C(F)OC(F)CO,32
OC(F)CO/C=C/F,37